Loss of methanol, calculated barrier and reaction energy (electronic energies, gas phase; products apart, ions in contact; closed-shell steps only)

barrier, reaction energy in kcal/mol
- C=C1[C@@H](C)CCC[C@]1(N)OC → C=C1C(=N)CCCC1C.CO: 54.9 ± 0.8, 15.3 ± 0.8
- CON(C)C(N)C=N → C=NC(N)C=N.CO: 63.3 ± 0.6, -13.1 ± 0.6
- COC(C)(S)C[SiH](C)C → C=C(S)C[SiH](C)C.CO: 66.5 ± 0.6, 17.2 ± 0.6
- COC(C)(F)/C(C)=N\O → C=C(F)/C(C)=N\O.CO: 76.4 ± 0.6, 25.0 ± 0.6
- C=NC(S)CO → C=NC=S.CO: 77.5 ± 2.0, 22.1 ± 0.4
- CO[C@@H]1NCN[C@H]1F → CO.FC1C=NCN1: 58.5 ± 0.6, 15.0 ± 0.6
- COC(=N)C(O)O → CO.N#CC(O)O: 68.9 ± 0.5, 18.1 ± 0.5
- COCO/C(C)=[NH+]\O → CC1=[NH+]OCO1.CO: 57.2 ± 0.6, 9.3 ± 0.6
- CC(=O)[C@@H](C)[C@@](C)(CO)SBr → CC(=O)/C(C)=C(\C)SBr.CO: 81.7 ± 2.1, 27.6 ± 0.8
- CON(C)C(N)C=N → C/N=C(/N)C=N.CO: 59.7 ± 0.6, -26.0 ± 0.6
- COC1(C)SCC=C1F → CO.Cc1sccc1F: 62.1 ± 0.6, 0.3 ± 0.6
- CO[C@@](C)(N)N(C)[C@@H](C)N → CC(=N)N(C)C(C)N.CO: 33.5 ± 0.7, 3.6 ± 0.7